Calculated reactions (gas phase, electronic energies; ±0.6 kcal/mol)

C[C@@H](O)[C@]1(CS)C[C@@H]1C
→ CCC[C@]1([C@@H](C)O)CS1: barrier 53.4 kcal/mol
→ CC(=O)C(CS)C(C)C: barrier 74.1 kcal/mol
→ C/C=C(\CS)C(C)CO: barrier 81.5 kcal/mol
→ CC=O.C[C@H]1C[C@@H]1CS: barrier 86.9 kcal/mol  (loss of acetaldehyde)